Substituent effects on [R]CBr with hydrogen fluoride, calculated (gas phase, no zero-point energy; reactants and products apart; closed-shell steps only; lowest routes found; from a machine-learned potential, ±0.5 kcal/mol)

R = dihydroxyboryl: F.OB(O)CBr → Br.OB(O)CF

| R | barrier (kcal/mol) | reaction energy (kcal/mol) |
|---|---|---|
| cyano | 64 | +9 |
| formyl | 58 | +9 |
| dihydroxyboryl | 59 | +11 |
| H | 62 | +10 |
| difluoromethyl | 66 | +9 |
| methyl | 53 | +8 |